Calculated relative energies of isomers, kJ/mol (gas phase, electronic energies; best shapes found; from a machine-learned potential, ±2 kJ/mol)

F[C@H]1CNS[C@H]1P < C[C@]1(F)P[C@@H]1SN < C[C@]1(F)P[C@H]1SN < NSC/C(F)=C\P < C=C(F)C(P)SN < F/C(=C\P)C[NH2+][S-]
0, 38, 40, 41, 49, 121

Fc1cc[nH]c1S < FC1=C([S-])[NH+]=CC1 < N=CCC(F)=C=S < F[C@]12C[C@H]1NC2=S < F[C@]12C[C@H]1N=C2S
0, 139, 168, 180, 244